Easiest reactions found, calculated (electronic energies, gas phase; reactants and products apart; closed-shell steps only)

reaction, reaction energy, barrier (kJ/mol)
C/N=N\[C@@H](Cl)[C@@H](C)P>>C=N/N=C/C(C)P.Cl,4 ± 2,195 ± 2
C/N=N\[C@@H](Cl)[C@@H](C)P>>C=CP.CN/N=C/Cl,77 ± 2,239 ± 2
CC=C=CCNN>>CC=C=CC=N.N,-67 ± 2,260 ± 2
CC1(C)CSN1>>C=S.CC(C)=N,39 ± 2,205 ± 9
C=C=C1SB1S.N#CN1SC1N>>NC1N=C=NCC#CB(S)SS1,-259 ± 4,37 ± 4
C=C=C1SB1S.N#CN1SC1N>>NC1SN1C1=NSB(S)C#CC1,-78 ± 4,152 ± 4
C=C=C1SB1S.N#CN1SC1N>>C=C=C1SB1SN[C]N1SC1N,93 ± 4,171 ± 4
COC(Cl)(C#N)C#N>>COC1(C#N)N=C1Cl,101 ± 2,235 ± 2
COC(Cl)(C#N)C#N>>C=O.N#CC(Cl)=C=N,109 ± 2,262 ± 2
COC(Cl)(C#N)C#N>>N#CC1(Cl)[C]NCO1,92 ± 2,323 ± 2
COC(Cl)(C#N)C#N>>C=O.N#CC1(Cl)C=N1,169 ± 2,340 ± 3
COC(Cl)(C#N)C#N>>COC1=NC1(Cl)C#N,83 ± 2,348 ± 9
COC(Cl)(C#N)C#N>>N#CC(=O)Cl.[C-]#[N+]C,46 ± 2,376 ± 2
CNC(N)=C(N)N>>C[NH2+]C([NH-])=C(N)N,144 ± 2,214 ± 2
CNC(N)=C(N)N>>CN/C(N)=C(\[NH-])[NH3+],163 ± 2,227 ± 2
CNC(N)=C(N)N>>C[N-]C([NH3+])=C(N)N,176 ± 2,228 ± 2
CNC(N)=C(N)N>>CN/C(N)=C(/[NH-])[NH3+],159 ± 2,229 ± 2
O=C1C=CCC(C2CC2)C1>>C=CCC1CC=CC(=O)C1,-22 ± 2,300 ± 9
O=C1C=CCC(C2CC2)C1>>C=CC1CC1.C=CC=C=O,214 ± 2,315 ± 2
O=C1C=CCC(C2CC2)C1>>C=C(C/C=C\C=O)C1CC1,118 ± 2,353 ± 2
O=C1C=CCC(C2CC2)C1>>C=CCC(C=C=O)C1CC1,132 ± 2,370 ± 2
O=C1C=CCC(C2CC2)C1>>O=C1[C@@H]2[C@H]1CC[C@H]2C1CC1,126 ± 2,385 ± 9
CC1CC=CC(=O)C1>>C=CC/C=C\C(=C)O,151 ± 1,292 ± 1
CC1CC=CC(=O)C1>>CC1C=C(O)C=CC1,54 ± 1,293 ± 1
CC1CC=CC(=O)C1>>CC1CC=C=C(O)C1,217 ± 1,304 ± 1
CC1CC=CC(=O)C1>>O=C1C[C@@H]2CC[C@H]1C2,-17 ± 1,305 ± 9
CC1CC=CC(=O)C1>>C=CC.C=CC=C=O,216 ± 1,315 ± 1
CC1CC=CC(=O)C1>>C=CCC(=O)CC=C,119 ± 1,335 ± 1
CC1CC=CC(=O)C1>>C=C(C)C/C=C\C=O,117 ± 1,356 ± 1
CC1CC=CC(=O)C1>>CC1C=CC=C(O)C1,47 ± 1,359 ± 1
CC1CC=CC(=O)C1>>C=CCC(C)C=C=O,129 ± 1,371 ± 1
O=C1C=CCC(B(O)O)C1>>OB1O[C@@]2(O)C=CC[C@@H]1C2,32 ± 3,203 ± 3
O=C1C=CCC(B(O)O)C1>>O=C1C[C@@H]2CC[C@H]1OB2O,2 ± 3,314 ± 3
O=C1C=CCC(B(O)O)C1>>C=CCC1CC(=O)OB1O,17 ± 3,319 ± 3
O=C1C=CCC(B(O)O)C1>>O=C1[C@H]2[C@@H](B(O)O)CC[C@@H]12,114 ± 3,372 ± 9
O=C1C=CCC(B(O)O)C1>>CC1CC=CC(=O)OB1O,18 ± 3,385 ± 3
N#CC1CC=CC(=O)C1>>N#CC1C=C(O)C=CC1,49 ± 3,289 ± 3
N#CC1CC=CC(=O)C1>>C=CC#N.C=CC=C=O,210 ± 3,302 ± 3
N#CC1CC=CC(=O)C1>>N#CC1C=CC=C(O)C1,45 ± 3,362 ± 3
N#CC1CC=CC(=O)C1>>C=CCC(C#N)C=C=O,131 ± 3,377 ± 3
N#CC1CC=CC(=O)C1>>N#C[C@@H]1CC[C@H]2C(=O)[C@@H]12,123 ± 3,386 ± 9
CC(C)C1CC=CC(=O)C1>>C=C(O)/C=C\CC=C(C)C,134 ± 2,290 ± 2
CC(C)C1CC=CC(=O)C1>>CC(C)[C@@]12CC[C@@H]1C(=O)C2,122 ± 2,331 ± 9
CC(C)C1CC=CC(=O)C1>>CC(C)C1C=CC=C(O)C1,45 ± 2,358 ± 2
CC(C)C1CC=CC(=O)C1>>CC(C)C(C)/C=C\C=C=O,108 ± 2,453 ± 2
O=C1C=CCC(CO)C1>>O=C1C[C@@H]2CO[C@H](C1)C2,-24 ± 2,219 ± 2
O=C1C=CCC(CO)C1>>OCC1C=C(O)C=CC1,48 ± 2,289 ± 2
O=C1C=CCC(CO)C1>>O=C1C[C@@H]2CC[C@H]1OC2,-9 ± 2,296 ± 2
O=C1C=CCC(CO)C1>>OCC1CC=C=C(O)C1,215 ± 2,302 ± 2
O=C1C=CCC(CO)C1>>C=C1CC=CC(=O)C1.O,42 ± 2,304 ± 2
O=C1C=CCC(CO)C1>>C=CCC(=O)C/C=C\O,76 ± 2,343 ± 2
O=C1C=CCC(CO)C1>>OCC1C=CC=C(O)C1,42 ± 2,355 ± 2
O=C1C=CCC(CO)C1>>C=O.O=C1C=CCCC1,81 ± 2,395 ± 2